Addition, calculated barrier and reaction energy (gas phase, no zero-point energy; relative to separate molecules; from a machine-learned potential, ±4 kJ/mol)

barrier, reaction energy in kJ/mol
C=C(BO)CC.CC1CP(C)N1 | C=C(CC)[BH-](O)[NH+]1C(C)CP1C | -13 | -48
C=C1NC1OC.CC1C=CPS1 | CO[C@H]1N=C1C[C@H]1CPS[C@@H]1C | 101 | -145
N#CCCCl.O=C=C(O)S | O=C(/N=C/CCCl)C(O)=S | 109 | -142
O=C=C=C(S)Cl.O[SiH]1COC1 | O=C(/C=C(\S)Cl)O[SiH]1COC1 | 118 | -198
CC1=C(N)CS1.NC1=CCC1O | C[C@]1([C@]2(N)CC[C@H]2O)SCC1=N | 119 | -146
C=CCOCCl.CN/C=C\CS | C/N=C/[C@H](CS)[C@@H](C)COCCl | 135 | -117
C=N[C@H]1C[C@@H]1Cl.SC1C=CCC1 | S[C@@H]1CC=C[C@H]1CN[C@H]1C[C@@H]1Cl | 141 | -74
C=N[C@H]1C[C@@H]1Cl.SC1C=CCC1 | S[C@@H]1CCC[C@H]1C/N=C1/C[C@@H]1Cl | 146 | -53
BrC1C[SiH2]S1.FC(=S)C1=CN1 | F/C(S)=C1\N[C@H]1[C@H]1[SiH2]S[C@H]1Br | 160 | -181
O=C=C=C=S.OC/C=C\Br | O=C=CC(=S)C(Br)/C=C/O | 167 | -97
N#CCCCl.O=C=C(O)S | O=C(N=C=CCCl)C(O)S | 180 | -42
COCC(=S)Cl.O=N/C(Cl)=C/O | O/N=C(/Cl)C(O)COCC(=S)Cl | 193 | -126
C/C=N/C=N/O.CNC1OCO1 | CN[C@@H]1O[C@@H]([C@H](C)/N=C\NO)O1 | 195 | -78
CC1NPN1S.O=c1ncoo1 | C[C@H]1NPN1S[C@]1(O)N=COO1 | 196 | 6
C/C(C=N)=N/S.C=C(C)CCBr | C=C(CCBr)CN(S)C(C)C=N | 199 | -23